Calculated reactions, lowest barriers found (electronic energies, gas phase; products apart; from a machine-learned potential, ±0.7 kcal/mol)

From CC(O)(CN=O)/C(N)=N/O

| product | reaction energy (kcal/mol) | barrier (kcal/mol) |
|---|---|---|
| C[C@]1(O)C=NO[C@]1(N)NO | -8.1 | 29.6 |
| C=C(O)/C(N)=N/O.C=NO | +8.5 | 49.1 |
| CC(O)(CN=O)/C(N)=[NH+]/[O-] | +15.6 | 56.1 |
| CC(O)(/C=N\O)/C(N)=N/O | -12.9 | 57.1 |
| C=C(CN=O)/C(N)=N/O.O | +16.2 | 71.3 |
| CC(=O)CN=O.N/C=N\O | +19.4 | 96.0 |